Computed reactions and their energies (electronic energies, gas phase; relative to separate molecules; ±4 kJ/mol)

product, reaction energy (kJ/mol)

C=CO.COC1=CC(=O)NC1=O
COC1=CC(=O)NC1(O)CC=O	-58  (addition)
C=COC1(OC)CC(=O)NC1=O	-58  (addition)
COC1=C2NC(=O)[C@@H]1C[C@@H](O)O2	+201  ([4+2] cycloaddition)